Loss of hydrogen chloride, calculated barrier and reaction energy (gas phase, no zero-point energy; products apart; closed-shell steps only; from a machine-learned potential, ±2 kJ/mol)

barrier, reaction energy in kJ/mol
NOC1(Cl)CNN1>>Cl.NOC1=NNC1  124  46
CC1(Cl)NN=C1Cl>>CC1=NN=C1Cl.Cl  230  142
C[C@@H]1CC(=O)[C@H]([C@H](O)Cl)C1>>C[C@@H]1CC(=O)[C@H](C=O)C1.Cl  159  61
C=C[C@@H]1CC[C@@]1(C)Cl>>C=CC1CCC1=C.Cl  228  100
COC[C@@]1(O)[C@H](C)[C@H]1Cl>>COCC1(O)C=C1C.Cl  307  146